Calculated reaction path (electronic energies, gas phase; ±3 kJ/mol)

O=C(/C=C\F)CC1CC1 → OC(=C=CF)CC1CC1 ([1,3] hydrogen shift)

Start (Å)
C -1.06 1.81 -1.44
C -1.71 0.79 -0.89
C -1.20 -0.54 -0.49
O -1.94 -1.27 0.14
C 0.20 -0.98 -0.86
F 0.25 1.79 -1.74
C 1.22 -0.65 0.22
C 1.03 0.48 1.20
C 0.93 -0.94 1.67
H -1.51 2.76 -1.69
H -2.76 0.95 -0.68
H 0.50 -0.52 -1.79
H 0.16 -2.06 -0.99
H 2.24 -0.82 -0.10
H 1.90 1.06 1.47
H 0.11 1.05 1.15
H 1.74 -1.34 2.27
H -0.05 -1.32 1.91

Saddle point (Å), 276 kJ/mol above the start
C -1.32 1.69 -2.13
C -1.59 1.00 -1.02
C -0.94 -0.19 -0.59
O -1.80 -0.80 0.14
C 0.43 -0.73 -0.77
F -0.33 1.37 -3.00
C 1.29 -0.60 0.48
C 1.02 0.44 1.53
C 0.79 -1.02 1.83
H -1.87 2.55 -2.49
H -2.47 0.17 -0.10
H 0.91 -0.20 -1.59
H 0.34 -1.78 -1.04
H 2.33 -0.80 0.28
H 1.86 0.94 1.98
H 0.14 1.07 1.41
H 1.49 -1.51 2.49
H -0.23 -1.35 1.91

Product (Å), 106 kJ/mol from the start
C -1.73 1.57 -1.83
C -1.25 0.46 -1.33
C -0.72 -0.61 -0.78
O -1.47 -1.59 -0.19
C 0.75 -0.89 -0.72
F -2.09 1.68 -3.12
C 1.42 -0.45 0.57
C 1.10 0.88 1.20
C 0.68 -0.40 1.88
H -1.89 2.49 -1.28
H -2.40 -1.36 -0.27
H 1.23 -0.38 -1.56
H 0.88 -1.96 -0.85
H 2.45 -0.76 0.63
H 1.92 1.44 1.63
H 0.33 1.47 0.74
H 1.21 -0.70 2.77
H -0.37 -0.65 1.87

Bond lengths, start to saddle to product (Å; atoms in order): C2–H11 1.08, 1.52, 2.40; O4–H11 2.51, 1.21, 0.96


COCC(O)(C#N)CP(C)C → COCC(=O)CP(C)C.[C-]#[NH+]

Start (Å)
C -0.55 1.21 -0.45
O -0.23 2.48 0.08
C -1.82 1.32 -1.22
N -2.81 1.45 -1.81
C -0.71 0.17 0.66
C 0.56 0.85 -1.44
O 1.78 0.58 -0.81
C 2.62 1.71 -0.66
P -1.06 -1.56 0.07
C -1.86 -2.19 1.59
C 0.61 -2.31 0.28
H -0.90 2.72 0.73
H 0.20 0.20 1.26
H -1.55 0.47 1.29
H 0.25 -0.06 -1.98
H 0.65 1.66 -2.16
H 3.58 1.34 -0.30
H 2.20 2.43 0.05
H 2.77 2.21 -1.62
H -1.98 -3.27 1.51
H -2.85 -1.75 1.70
H -1.27 -1.97 2.49
H 0.98 -2.19 1.30
H 1.31 -1.84 -0.40
H 0.55 -3.37 0.04

Saddle point (Å), 256 kJ/mol above the start
C -0.27 1.22 -0.52
O -0.64 2.44 -0.46
C -2.58 0.94 -1.33
N -3.17 1.58 -0.54
C -0.58 0.22 0.52
C 0.81 0.92 -1.52
O 2.00 0.52 -0.87
C 2.68 1.62 -0.29
P -0.93 -1.53 -0.09
C -1.84 -2.07 1.42
C 0.69 -2.32 0.27
H -1.58 2.46 -0.10
H 0.34 0.16 1.12
H -1.41 0.56 1.13
H 0.46 0.09 -2.12
H 0.96 1.80 -2.15
H 3.59 1.23 0.16
H 2.08 2.11 0.49
H 2.94 2.36 -1.05
H -2.00 -3.14 1.35
H -2.81 -1.57 1.45
H -1.29 -1.85 2.33
H 1.03 -2.16 1.29
H 1.45 -1.94 -0.42
H 0.59 -3.39 0.10

Product (Å), 76 kJ/mol from the start
C -0.06 1.19 -0.78
O -0.90 1.93 -1.26
C -4.43 0.91 0.12
N -3.47 1.35 -0.38
C -0.35 0.28 0.37
C 1.30 1.10 -1.45
O 2.33 0.65 -0.62
C 2.80 1.66 0.25
P -0.81 -1.42 -0.30
C -1.84 -1.97 1.11
C 0.74 -2.32 0.07
H -2.59 1.68 -0.77
H 0.50 0.17 1.03
H -1.22 0.66 0.91
H 1.19 0.38 -2.26
H 1.52 2.08 -1.89
H 3.59 1.22 0.85
H 2.00 2.02 0.91
H 3.19 2.51 -0.32
H -2.07 -3.03 0.99
H -2.78 -1.42 1.12
H -1.33 -1.83 2.07
H 1.01 -2.23 1.13
H 1.56 -1.92 -0.53
H 0.61 -3.37 -0.17

Bond lengths, start to saddle to product (Å; atoms in order): C1–C3 1.48, 2.46, 4.47; O2–H12 0.96, 1.00, 1.77; N4–H12 3.42, 1.87, 1.02


C=CC(=O)CC#N.C=[O+]C → C=C/C(CC#N)=[O+]/C.C=O (substitution at carbon)

Start (Å)
C -2.53 -1.10 2.92
C -1.75 -0.12 2.46
C -0.96 -0.22 1.22
O -0.26 0.69 0.84
C -1.05 -1.52 0.41
C -0.21 -1.40 -0.77
N 0.48 -1.24 -1.69
H -3.09 -0.97 3.84
H -2.64 -2.05 2.42
H -1.66 0.82 2.98
H -0.71 -2.36 1.02
H -2.07 -1.72 0.11
C 2.47 0.72 -3.03
O 2.59 1.76 -2.37
C 1.79 1.96 -1.14
H 1.77 -0.07 -2.73
H 3.10 0.66 -3.92
H 1.13 1.11 -0.99
H 1.26 2.89 -1.31
H 2.52 2.07 -0.35

Saddle point (Å), 93 kJ/mol above the start
C -2.33 -0.71 2.93
C -1.51 0.17 2.34
C -0.79 -0.10 1.10
O -0.07 0.81 0.67
C -0.97 -1.45 0.44
C -0.21 -1.63 -0.80
N 0.39 -1.74 -1.77
H -2.84 -0.46 3.85
H -2.53 -1.70 2.52
H -1.33 1.15 2.77
H -0.67 -2.22 1.15
H -2.03 -1.59 0.23
C 2.64 1.08 -3.13
O 2.40 1.82 -2.19
C 1.09 1.22 -0.73
H 2.17 0.10 -3.22
H 3.35 1.40 -3.90
H 0.87 0.38 -1.35
H 0.59 2.16 -0.88
H 1.94 1.19 -0.07

Product (Å), 17 kJ/mol from the start
C -0.92 -0.65 3.21
C -0.60 0.46 2.53
C -0.07 0.44 1.20
O 0.37 1.55 0.79
C -0.05 -0.79 0.33
C 1.33 -1.16 0.01
N 2.43 -1.41 -0.25
H -1.27 -0.59 4.23
H -0.81 -1.64 2.79
H -0.67 1.44 2.98
H -0.56 -1.61 0.82
H -0.58 -0.57 -0.60
C -0.68 -0.70 -3.79
O -0.62 -0.22 -2.68
C 0.97 1.76 -0.54
H -0.98 -1.74 -3.95
H -0.44 -0.11 -4.68
H 0.37 1.26 -1.29
H 0.97 2.83 -0.66
H 1.98 1.36 -0.50

Bond lengths, start to saddle to product (Å; atoms in order): O14–C15 1.48, 2.05, 3.32; O4–C15 3.12, 1.87, 1.47